Calculated relative energies of isomers, eV (gas phase, electronic energies; best shapes found; ±0.02 eV)

NCC1CC=NC1  0.00
C[C@H]1C[C@@H](N=N)C1  1.51
NN1C[C@H]2C[C@@H]1C2  1.76

CC(C)(CO)COC=O  0.00
C[C@@]1(CO)CO[C@H](O)C1  0.30
CC(CO)(CO)CC=O  0.67
CC(/C=C/O)(CO)CO  1.09
CC(/C=C\O)(CO)CO  1.14

C/C(=C/N)C(=S)CO  0.00
C/C(CN)=C(\S)C=O  0.12
CC(=C/N)/C(S)=C\O  0.16
C/C(C=N)=C(\S)CO  0.33
CC1=C(S)[C@@H](O)[C@@H]1N  0.71

C=C(S)[C@@H]1CO[C@H](N)S1  0.00
CC(=S)C1COCNS1  0.29
C=C(S)C(S)COC=N  0.36
C=C(S)C1COCNS1  0.43
C=NSC(CO)C(=C)S  0.94
C=C(S)C1COC[NH+]1[S-]  1.32

C[Si](C)(C)C1CCN=N1  0.00
C=CN(N=C)[Si](C)(C)C  0.27
C[Si](C)(C)[N+]1=NCC[CH-]1  0.34

N#C/C=C\C(O)F  0.00
N#C[C@@H]1[C@H](O)[C@@H]1F  0.91
N=C=CC(F)C=O  1.08